Computed barriers and reaction energies (gas phase, electronic energies; reactants and products apart; machine-learned potential, ±0.7 kcal/mol)

reactant: O=CC1=[N:1]N2[SiH2:2][C:3]12Cl
product: O=CC1=[C:3](Cl)N2[N:1]1[SiH2:2]2
bonds: broken Si2-C3; formed N1-Si2
barrier: 19.0 kcal/mol
reaction energy: -8.2 kcal/mol

reactant: O=C[C:1]1=N[N:2]2C1(Cl)[SiH2:3]2
product: O=C[C@@:1]12N=[N:2][C@]1(Cl)[SiH2:3]2
bonds: broken N2-Si3; formed C1-Si3
barrier: 30.9 kcal/mol
reaction energy: +12.1 kcal/mol

reactant: ClC12C(C=[O:1])=N[N:2]1[SiH2:3]2
product: ClC12C(=C[O:1][SiH2:3]1)N=[N:2]2
bonds: broken N2-Si3; formed O1-Si3
barrier: 34.8 kcal/mol
reaction energy: -19.4 kcal/mol

reactant: O=CC1=NN2[SiH2:1][C:2]12[Cl:3]
product: O=CC1=NN([SiH2:1][Cl:3])[C:2]1
bonds: broken Si1-C2, C2-Cl3; formed Si1-Cl3
barrier: 47.1 kcal/mol
reaction energy: +9.7 kcal/mol

reactant: O=C[C:1]1=N[N:2]2[SiH2:3][C:4]12Cl
product: O=C[CH:1]1N=[N:2][SiH:3]=[C:4]1Cl
bonds: broken N2-C4, Si3-H5; formed C1-H5
barrier: 58.5 kcal/mol
reaction energy: -8.5 kcal/mol

reactant: O=[CH:1]C1=[N:2][N:3]2[SiH2][C:4]12[Cl:5]
product: O=[C:1](C(=[NH:2])[C:4]1=[N:3][SiH2]1)[Cl:5]
bonds: broken C1-H6, N2-N3, C4-Cl5; formed C1-Cl5, N2-H6
barrier: 64.4 kcal/mol
reaction energy: -38.3 kcal/mol

reactant: CP[N:2](O)[CH:3]=O.O=C(C[OH:1])OCl
product: CP[NH:2]O.O=C(C[O:1][CH:3]=O)OCl
bonds: broken O1-H4, N2-C3; formed O1-C3, H4-N2
barrier: 35.8 kcal/mol
reaction energy: +7.5 kcal/mol

reactant: CPN(O)[CH:2]=[O:3].O=C(C[OH:1])OCl
product: CPN(O)[CH:2]([O:1]CC(=O)OCl)[OH:3]
bonds: broken O1-H4; formed O1-C2, H4-O3
barrier: 37.7 kcal/mol
reaction energy: +3.0 kcal/mol

reactant: C[PH:3]N(O)C=O.OC[C:2](OCl)=[O:1]
product: C[P:3](N(O)C=O)[C:2](CO)(OCl)[OH:1]
bonds: broken P3-H4; formed O1-H4, C2-P3
barrier: 42.0 kcal/mol
reaction energy: -4.3 kcal/mol

reactant: C[PH:3]N(O)C=O.O=[C:1](CO)[O:2]Cl
product: C[P:3](N(O)C=O)[O:2]Cl.O=[CH:1]CO
bonds: broken C1-O2, P3-H4; formed C1-H4, O2-P3
barrier: 51.8 kcal/mol
reaction energy: -2.2 kcal/mol